Isomers, calculated energies in eV (electronic energies, gas phase; best shapes found; machine-learned potential, ±0.02 eV)

CCC(C=N)C(F)=S  0.00
N[C@H]1CC[C@@H]1C(F)=S  0.22
NC1CC/C1=C(\F)S  0.72
[NH2+]=CCC/C=C(\F)[S-]  1.21

C=C/C(N)=C(/Cl)C=C  0.00
C=C1C(Cl)=C(N)C1C  0.26
C#C/C(Cl)=C(/N)CC  0.62
C=C=C(Cl)/C(N)=C\C  0.90

CCCOC(=O)C(C)CN  0.00
C[C@@H](CN)C(=O)[C@H](C)CO  0.49
C[C@@H](CN)[C@]1(O)OC[C@H]1C  0.99

CC[N+](C)(C)[BH2-]C(=N)O  0.00
[BH3-][N+](C)(CC)CC(=N)O  0.57
CC[N+]1(C)[BH2-]C(N)(O)C1  0.67